Calculated start, saddle point and product (gas phase, no zero-point energy; ±0.06 eV)

C=CC(=O)CC → CCC1=CCO1 (ring closure (ring of 4))

14
reactant, positions in Å
C -0.77 0.65 -2.47
C -0.11 -0.05 -1.55
C -0.22 0.29 -0.10
O -0.89 1.22 0.29
C 0.55 -0.60 0.84
C 0.44 -0.17 2.29
H -0.70 0.41 -3.52
H -1.40 1.47 -2.17
H 0.53 -0.88 -1.83
H 0.19 -1.62 0.70
H 1.59 -0.62 0.51
H 1.02 -0.84 2.93
H -0.59 -0.19 2.62
H 0.81 0.84 2.42

14
transition state, 2.38 eV above the reactant
C -0.83 0.67 -2.12
C 0.22 -0.17 -1.65
C -0.00 -0.00 -0.30
O -0.83 1.00 -0.19
C 0.44 -0.78 0.90
C 0.45 0.05 2.17
H -0.70 1.40 -2.91
H -1.86 0.41 -1.91
H 1.02 -0.64 -2.20
H -0.23 -1.63 1.01
H 1.42 -1.19 0.68
H 0.77 -0.55 3.02
H -0.55 0.44 2.38
H 1.12 0.90 2.08

14
product, +1.16 eV relative to the reactant
C -1.00 0.65 -1.80
C 0.21 -0.22 -1.62
C -0.10 -0.27 -0.32
O -1.24 0.52 -0.36
C 0.37 -0.85 0.95
C 0.70 0.23 1.98
H -0.84 1.69 -2.06
H -1.83 0.23 -2.36
H 0.99 -0.61 -2.25
H -0.40 -1.51 1.35
H 1.25 -1.46 0.74
H 1.02 -0.22 2.92
H -0.18 0.84 2.18
H 1.49 0.88 1.62

Changing bonds at start, saddle and product (Å; atoms numbered as listed): C1–O4 2.82, 1.96, 1.47


CN(C)C#CC1=COSO1 → CN(C)C#C/C(C=O)=[O+]/[S-] (ring opening)

17
reactant, positions in Å
C 1.65 1.50 -1.48
N 0.27 1.26 -1.10
C -0.67 1.24 -2.22
C 0.07 0.32 -0.16
C -0.13 -0.48 0.72
C -0.34 -1.48 1.69
C -1.08 -1.45 2.81
O -1.16 -2.66 3.46
S 0.19 -3.49 2.93
O 0.18 -2.76 1.43
H 2.05 0.69 -2.10
H 2.26 1.59 -0.59
H 1.70 2.43 -2.04
H -0.44 0.45 -2.93
H -1.68 1.10 -1.84
H -0.62 2.20 -2.73
H -1.65 -0.64 3.21

17
transition state, 0.88 eV above the reactant
C 1.54 1.70 -1.28
N 0.18 1.21 -1.13
C -0.53 1.00 -2.39
C -0.01 0.29 -0.19
C -0.20 -0.52 0.70
C -0.33 -1.50 1.69
C -0.89 -1.35 2.96
O -0.94 -2.29 3.80
S 0.04 -3.84 2.53
O -0.30 -2.81 1.29
H 2.18 0.97 -1.79
H 1.95 1.91 -0.30
H 1.52 2.62 -1.86
H -0.07 0.20 -2.98
H -1.56 0.73 -2.18
H -0.52 1.92 -2.96
H -1.45 -0.43 3.16

17
product, +0.47 eV relative to the reactant
C 0.67 2.21 -1.00
N -0.15 1.02 -1.22
C -0.26 0.57 -2.59
C -0.15 0.10 -0.27
C -0.21 -0.76 0.60
C -0.26 -1.69 1.64
C 0.13 -1.26 2.99
O 0.15 -1.97 3.96
S -0.83 -4.23 2.28
O -0.65 -2.90 1.31
H 1.71 2.03 -1.29
H 0.64 2.49 0.04
H 0.27 3.02 -1.61
H 0.71 0.26 -2.99
H -0.95 -0.27 -2.64
H -0.65 1.38 -3.20
H 0.42 -0.19 3.03

Bond lengths, start to saddle to product (Å; atoms in order): O8–S9 1.68, 2.22, 2.98


C=CCCC(=O)/C=C/CCl → OC1(/C=C/CCl)CC=CC1

21
reactant, positions in Å
C -1.81 0.06 1.03
C -1.44 0.78 -0.04
C -0.46 0.35 -1.06
O -0.27 1.05 -2.03
C 0.27 -0.97 -0.90
C -2.82 0.55 2.01
Cl -2.08 0.64 3.64
C 1.62 -0.98 -1.59
C 2.67 -0.17 -0.89
C 2.52 0.52 0.24
H -1.38 -0.91 1.23
H -1.88 1.75 -0.23
H -0.38 -1.73 -1.35
H 0.37 -1.24 0.15
H -3.66 -0.14 2.10
H -3.18 1.54 1.76
H 1.98 -2.01 -1.68
H 1.51 -0.60 -2.60
H 3.64 -0.15 -1.37
H 3.34 1.08 0.67
H 1.58 0.57 0.78

21
transition state, 2.52 eV above the reactant
C -1.75 0.10 1.01
C -1.19 0.73 -0.04
C -0.32 0.08 -0.96
O -0.11 0.59 -2.12
C 0.33 -1.27 -0.81
C -2.63 0.79 1.98
Cl -1.86 0.79 3.61
C 1.67 -1.10 -1.51
C 2.54 -0.22 -0.85
C 2.19 0.50 0.26
H -1.56 -0.96 1.18
H -1.40 1.77 -0.24
H -0.27 -2.03 -1.32
H 0.42 -1.55 0.25
H -3.58 0.28 2.11
H -2.80 1.82 1.71
H 2.04 -1.88 -2.17
H 0.80 0.04 -2.37
H 3.50 -0.02 -1.31
H 2.81 1.30 0.63
H 1.34 0.23 0.88

21
product, -0.15 eV relative to the reactant
C -1.32 0.13 1.30
C -0.89 0.78 0.21
C 0.18 0.30 -0.72
O 0.04 1.10 -1.90
C 0.10 -1.19 -1.12
C -2.37 0.68 2.19
Cl -1.70 1.06 3.81
C 1.54 -1.53 -1.41
C 2.37 -0.63 -0.89
C 1.61 0.46 -0.17
H -0.90 -0.82 1.58
H -1.32 1.74 -0.05
H -0.57 -1.32 -1.96
H -0.27 -1.81 -0.30
H -3.17 -0.03 2.37
H -2.79 1.60 1.79
H 1.85 -2.42 -1.94
H 0.72 0.82 -2.51
H 3.45 -0.67 -0.93
H 1.98 1.47 -0.35
H 1.63 0.29 0.91

Bond lengths, start to saddle to product (Å; atoms in order): C8–H18 1.09, 1.67, 2.73; C3–C10 3.26, 2.82, 1.55; O4–H18 2.49, 1.09, 0.96